Computed reactions, easiest found (electronic energies, gas phase; relative to the pair in contact; products in contact; ±0.5 kcal/mol)

CN=C=N.O=N[O-]

| product | reaction energy (kcal/mol) | barrier (kcal/mol) |
|---|---|---|
| CN=C=[N-].O=NO | -0.7 | 0.4 |
| C=NC(=N)N([O-])O | 33.0 | 52.3 |

COCN=C=N.[OH-]

| product | reaction energy (kcal/mol) | barrier (kcal/mol) |
|---|---|---|
| CO/C=N\[C-]=N.O | 5.7 | 7.3 |

N=C=NCc1ccco1.[OH-]

| product | reaction energy (kcal/mol) | barrier (kcal/mol) |
|---|---|---|
| N=C=NCc1c[c-]co1.O | -1.4 | 2.3 |

C=[NH2+].CP(C)CN=C=N

| product | reaction energy (kcal/mol) | barrier (kcal/mol) |
|---|---|---|
| C=N.CP(C)CN=C=[NH2+] | 3.5 | 4.1 |